Easiest reactions found, calculated (gas phase, electronic energies; reactants and products apart; closed-shell steps only; machine-learned potential)

reaction, reaction energy, barrier (kcal/mol)
NCC(O)(F)C(=O)NO>>F.NCC(=O)C(=O)NO  14.4 ± 0.6  50.9 ± 0.6
NCC(O)(F)C(=O)NO>>C=N.ON/C(O)=C(/O)F  61.9 ± 0.6  66.4 ± 0.7
CC(=O)[C@]1(C)C(C)=C[C@@H]1C>>C/C=C/C(C)=C(/C)C(C)=O  -6.4 ± 0.4  29.7 ± 0.4
CC(=O)[C@]1(C)C(C)=C[C@@H]1C>>C=C=O.CC1=C(C)C(C)C1  26.8 ± 0.4  65.4 ± 0.4
C#CC(S)PO.FC1=CPC1>>OP[C@H](S)/C=C/[C@@]1(F)C=PC1  -38.8 ± 0.8  22.8 ± 0.8
C#CC(S)PO.FC1=CPC1>>C=C([C@H](S)PO)[C@]1(F)C=PC1  -38.4 ± 0.8  24.5 ± 0.8
C#CC(S)PO.FC1=CPC1>>OPC(S)=C=CC1(F)CPC1  -31.4 ± 0.8  31.6 ± 0.8
C#CC(S)PO.FC1=CPC1>>C=C([C@H]1PC=C1F)[C@@H](S)PO  -39.1 ± 0.8  33.5 ± 0.8
C#CC(S)PO.FC1=CPC1>>OP[C@H](S)/C=C/[C@@H]1PC=C1F  -38.0 ± 0.8  36.4 ± 0.8
C#CC(S)PO.FC1=CPC1>>OPC(S)=C=C[C@H]1PC[C@@H]1F  -30.1 ± 0.8  38.3 ± 0.8
CC(O)CNN.O=CS>>CC(O)CN(N)C=O.S  -17.5 ± 0.6  17.6 ± 0.6
CNC(C)=C(O)O>>C[NH2+]/C(C)=C(\[O-])O  9.5 ± 0.5  12.0 ± 0.5
CNC(C)=C(O)O>>CNC(C)=C=O.O  21.3 ± 0.5  53.3 ± 0.5
CNC(C)=C(O)O>>C.CC(=N)C(=O)O  -14.6 ± 0.5  67.7 ± 0.5
CNC(C)=C(O)O>>C=C=C(O)O.CN  43.5 ± 0.5  71.9 ± 0.5
C[C@](N)(/C=C/N)[C@@H](S)Br>>Br.CC(N)(C=S)/C=C/N  18.2 ± 0.6  34.6 ± 0.7
C[C@](N)(/C=C/N)[C@@H](S)Br>>C[C@@](N)(Br)[C@H](S)/C=C/N  -8.9 ± 0.6  37.6 ± 0.7
C[C@](N)(/C=C/N)[C@@H](S)Br>>C/C(N)=C/CN.S=CBr  21.7 ± 0.6  45.1 ± 0.6
C[C@](N)(/C=C/N)[C@@H](S)Br>>C[C@]1(N)[C@@H](CN)S[C@H]1Br  -5.0 ± 0.6  65.2 ± 0.7
C[C@](N)(/C=C/N)[C@@H](S)Br>>C[C@](N)(CC=N)[C@@H](S)Br  -0.5 ± 0.6  67.0 ± 0.6
C[C@](N)(/C=C/N)[C@@H](S)Br>>C/C(=C/C=N)C(S)Br.N  13.1 ± 0.6  68.5 ± 0.6
C[C@](N)(/C=C/N)[C@@H](S)Br>>C=C(/C=C/N)C(S)Br.N  14.4 ± 0.6  76.6 ± 0.6
CO[C@H](Cl)C1(C)[C@H]2O[C@@H]21>>COC(Cl)/C(C)=C/C=O  -55.0 ± 0.6  20.4 ± 0.7
CO[C@H](Cl)C1(C)[C@H]2O[C@@H]21>>CO/C=C(/C)[C@H]1O[C@H]1Cl  -29.4 ± 0.6  42.2 ± 0.7
CO[C@H](Cl)C1(C)[C@H]2O[C@@H]21>>CO[C@H](Cl)[C@]1(C)[C]OC1  6.5 ± 0.6  52.7 ± 0.6
CO[C@H](Cl)C1(C)[C@H]2O[C@@H]21>>CO[C@H](Cl)[C@@]1(C)[C]OC1  7.8 ± 0.6  53.0 ± 0.6
CCOC#CC1N=C(C)CS1>>C=C.CC1=NC(C=C=O)SC1  -13.0 ± 0.8  32.6 ± 0.8
CCOC#CC1N=C(C)CS1>>CCOC#C/C=N/C1(C)CS1  14.7 ± 0.8  41.0 ± 0.8
CCOC#CC1N=C(C)CS1>>C=C.CC1=NC(C#CO)SC1  19.7 ± 0.8  62.5 ± 0.8
CCOC#CC1N=C(C)CS1>>CCOC#CC1=[NH+][C-](C)CS1  31.1 ± 0.8  69.3 ± 0.8
C/C(CO)=C(/P)C#CN>>C=C(CO)C(P)=C=CN  -0.7 ± 0.6  46.4 ± 0.6
C/C(CO)=C(/P)C#CN>>C/C(CO)=C1/PC1[C]N  19.6 ± 0.6  49.8 ± 0.6
C/C(CO)=C(/P)C#CN>>CC(CO)C(P)=C=C=N  3.7 ± 0.6  69.2 ± 0.7
C/C(CO)=C(/P)C#CN>>CC1CO[PH2]=C1C#CN  10.4 ± 0.6  69.3 ± 0.6
C/C(CO)=C(/P)C#CN>>C/C(CO)=C(/P)C=C=N  -9.2 ± 0.6  73.1 ± 0.6
C=C[C@]1(N)C[C@@H](N=O)[C@@H](C)N1>>C=CNC(N)(C=C)C/C=N/O  1.9 ± 0.8  35.4 ± 0.8
C=C[C@]1(N)C[C@@H](N=O)[C@@H](C)N1>>C=CC(=N)C[C@@H](N=O)[C@@H](C)N  7.0 ± 0.8  57.8 ± 0.8
C=C[C@]1(N)C[C@@H](N=O)[C@@H](C)N1>>C=C[C@]1(N)C/C(=N/O)[C@@H](C)N1  -18.1 ± 0.8  62.1 ± 0.8
C=C[C@]1(N)C[C@@H](N=O)[C@@H](C)N1>>C=CC(=N)N[C@H](C)[C@@H](C)N=O  -0.3 ± 0.8  72.3 ± 2.1
C=C[C@]1(N)C[C@@H](N=O)[C@@H](C)N1>>C=C.C[C@H]1NC(=N)C[C@H]1N=O  9.7 ± 0.8  78.9 ± 0.8
C=C1C[C@H](O)CC[C@]1(C)OC>>C=C(C)C(C)(CCC=O)OC  11.4 ± 0.5  43.6 ± 0.4
C=C1C[C@H](O)CC[C@]1(C)OC>>C=C1CC(O)CC=C1C.CO  11.1 ± 0.5  60.8 ± 0.5
C=C1C[C@H](O)CC[C@]1(C)OC>>C[C@]12CO[C@@]1(C)CC[C@@H](O)C2  -2.8 ± 0.5  65.5 ± 2.0
C=C1C[C@H](O)CC[C@]1(C)OC>>C=C(CC=O)C(C)(CC)OC  13.0 ± 0.4  92.5 ± 0.5
C[C@H](Cl)O[C@@H]1NCCC1=O>>C[C@H](Cl)O[C@@H]1[NH2+]CC=C1[O-]  38.4 ± 0.7  61.0 ± 0.7
C[C@H](Cl)O[C@@H]1NCCC1=O>>C[C@H](Cl)O[C@@H]1NCC=C1O  11.5 ± 0.7  78.0 ± 0.7